Easiest reactions found, calculated (gas phase, electronic energies; reactants and products apart; closed-shell steps only; machine-learned potential)

O=C1C(=O)C2=C1CC2

| product | barrier (kcal/mol) | reaction energy (kcal/mol) | kind |
|---|---|---|---|
| C=C1C(=C)C(=O)C1=O | 34.2 ± 0.3 | -24.3 ± 0.3 | ring opening |
| O=C1[C@@]2(O)C3=CC[C@@]132 | 77.4 ± 0.3 | 53.6 ± 0.3 |  |
| O=C1C2=CCC2=C1O | 82.7 ± 0.4 | 27.0 ± 0.5 | [1,5] hydrogen shift |

---

CSC1(C)CCC1=O

| product | barrier (kcal/mol) | reaction energy (kcal/mol) | kind |
|---|---|---|---|
| C=S.CC1=C(O)CC1 | 51.2 ± 0.6 | 42.6 ± 0.6 |  |
| C=C(C)SC.C=C=O | 55.8 ± 0.6 | 24.5 ± 0.6 | retro-[2+2] cycloaddition |
| CS[C@@]1(C)C[C@H]1C=O | 81.9 ± 0.6 | 8.6 ± 0.6 |  |
| CSC1(C)CC=C1O | 81.9 ± 0.6 | 14.4 ± 0.6 |  |

---

CC(CS)OCCO

| product | barrier (kcal/mol) | reaction energy (kcal/mol) | kind |
|---|---|---|---|
| C/C=C\S.OCCO | 70.7 ± 0.6 | 16.9 ± 0.6 |  |
| C=CCS.OCCO | 71.1 ± 0.6 | 19.4 ± 0.6 |  |
| C=CO.CC(O)CS | 74.7 ± 0.6 | 11.0 ± 0.6 |  |
| C=COC(C)CS.O | 75.3 ± 0.6 | 9.6 ± 0.6 | loss of water |

---

CC1CNCC(=C=O)C1=O

| product | barrier (kcal/mol) | reaction energy (kcal/mol) | kind |
|---|---|---|---|
| C=NCC(C)C(O)=C=C=O | 57.7 ± 0.7 | 32.3 ± 0.7 |  |
| CC1=C([O-])C(=C=O)C[NH2+]C1 | 60.2 ± 0.7 | 48.0 ± 0.7 | hydrogen shift |
| C=NCC(=C=O)/C(O)=C\C | 61.4 ± 0.7 | 28.6 ± 0.7 |  |
| C=NCC(C)C(=O)C#CO | 61.6 ± 0.7 | 50.5 ± 0.7 |  |
| C=C(C=O)C(=O)C(C)C=N | 70.6 ± 0.7 | 13.5 ± 0.7 |  |
| CC(C=O)CNC=C=C=O | 81.9 ± 0.8 | 24.8 ± 0.7 |  |
| C[C@@H]1CN2CC(=C=O)[C@]12O | 88.4 ± 0.7 | 44.9 ± 0.7 |  |
| C=NCC(=C=O)C(=O)CC | 107.4 ± 0.7 | 13.5 ± 0.7 |  |

---

CC#CC(C)C(C)C

| product | barrier (kcal/mol) | reaction energy (kcal/mol) | kind |
|---|---|---|---|
| C=CC.CC=C=CC | 62.2 ± 0.3 | 27.2 ± 0.3 | loss of propene |
| C#CC.C=CC(C)C | 108.5 ± 0.4 | 28.1 ± 0.3 |  |

---

C=C(O)C1C=C1.N/C=C/ON

| product | barrier (kcal/mol) | reaction energy (kcal/mol) | kind |
|---|---|---|---|
| C=C(O)[C@@H]1C[C@@H]1[C@@H](C=N)ON | 20.8 ± 0.8 | -52.9 ± 0.8 | addition |
| NOCC(N)CC(=O)C1C=C1 | 28.6 ± 0.8 | -35.7 ± 0.8 | addition |
| C[C@@](O)(C1C=C1)[C@H](C=N)ON | 34.5 ± 0.8 | -26.6 ± 0.8 | addition |
| N=C[C@@H](C[C@@H](O)C1C=C1)ON | 40.4 ± 0.8 | -24.6 ± 0.8 | addition |

---

C=CC1C2=C1C2.CONCCO

| product | barrier (kcal/mol) | reaction energy (kcal/mol) | kind |
|---|---|---|---|
| C=C[C@@H]1[C@H]2C[C@]12OCCNOC | 23.0 ± 0.9 | -63.0 ± 0.8 | addition |
| CON(CCO)CCC1C2=C1C2 | 72.9 ± 0.9 | -19.1 ± 0.8 | addition |

---

CCON(C)CN(C)N

| product | barrier (kcal/mol) | reaction energy (kcal/mol) | kind |
|---|---|---|---|
| C/N=C/N(C)N.CCO | 60.3 ± 0.6 | -27.3 ± 0.7 | loss of ethanol |

---

CN/C(C)=C(/C)CS

| product | barrier (kcal/mol) | reaction energy (kcal/mol) | kind |
|---|---|---|---|
| C=C(C)/C(C)=N/C.S | 25.6 ± 0.6 | 13.0 ± 0.6 | loss of hydrogen sulfide |
| C.CN=C=C(C)CS | 100.9 ± 2.1 | 23.7 ± 0.6 | loss of methane |

---

C[C@@H]1C=C(N=O)[C@]1(C)Cl

| product | barrier (kcal/mol) | reaction energy (kcal/mol) | kind |
|---|---|---|---|
| C/C=C/C(N=O)=C(/C)Cl | 36.5 ± 0.6 | -6.4 ± 0.6 | ring opening |
| C/C=C\C(N=O)=C(/C)Cl | 37.0 ± 2.1 | -7.2 ± 0.6 | ring opening |
| C[C@@H]1[C@@H]2ON=C2[C@]1(C)Cl | 48.3 ± 0.6 | 18.1 ± 0.6 | ring closure (ring of 4) |
| C=C(Cl)C(C)C=C=NO | 49.6 ± 0.6 | -2.9 ± 0.6 |  |
| C=C1C(N=O)=CC1C.Cl | 57.5 ± 2.1 | 20.3 ± 2.1 | loss of hydrogen chloride |
| C[C@]1(Cl)/C(=N/O)[C@H]2C[C@H]21 | 62.6 ± 0.7 | -10.6 ± 0.6 |  |
| CC1=C/C(=N/O)C1(C)Cl | 70.1 ± 0.6 | -18.1 ± 0.6 | [1,5] hydrogen shift |

---

SCC1=CCCCN1

| product | barrier (kcal/mol) | reaction energy (kcal/mol) | kind |
|---|---|---|---|
| C1CCC2(CS2)NC1 | 35.9 ± 0.6 | -1.4 ± 0.6 |  |
| C1CN[C@@H]2CS[C@H]2C1 | 69.9 ± 2.1 | 11.3 ± 0.6 |  |
| C=C1C=CCCN1.S | 70.1 ± 2.1 | 19.0 ± 0.6 | loss of hydrogen sulfide |
| S/C=C1/[CH-]CCC[NH2+]1 | 72.2 ± 0.6 | 53.2 ± 0.6 | [1,3] hydrogen shift |
| SCC1=NCCC=C1.[H][H] | 75.2 ± 0.6 | 31.7 ± 0.6 | loss of hydrogen |
| C=CC/C=C(\N)CS | 81.7 ± 0.6 | 17.2 ± 0.6 |  |
| C=CNC(C=C)CS | 94.5 ± 0.6 | 24.5 ± 0.6 |  |
| C=N/C(=C\CC)CS | 106.8 ± 0.6 | 21.4 ± 0.6 |  |

---

CCC1C[O+]1[B-](F)(F)F

| product | barrier (kcal/mol) | reaction energy (kcal/mol) | kind |
|---|---|---|---|
| CCC(F)COB(F)F | 34.0 ± 0.7 | -8.2 ± 0.6 |  |
| CCC(CF)OB(F)F | 42.3 ± 0.7 | -7.6 ± 0.6 |  |